Computed reactions and their energies (gas phase, no zero-point energy; products apart; ±2 kJ/mol)

reaction, reaction energy (kJ/mol)
CC1=C[C@H](N)[C@@H]1Br>>CC(=C/Br)/C=C/N  -42
CC1=C[C@H](N)[C@@H]1Br>>CC(/C=C\N)=C\Br  -30
CC1=C[C@H](N)[C@@H]1Br>>C=C1C=CC1Br.N  +90